Isomers, calculated energies in kcal/mol (gas phase, no zero-point energy; best shapes found; ±0.7 kcal/mol)

C=C(F)C1C=C(CF)CC1  0.0
FCC1=CC[C@H]2[C@@H]1C[C@@H]2F  2.1
C[C@]1(F)[C@@H]2C(CF)=CC[C@@H]21  6.2
FC[C@@]12CC[C@H]3[C@@H]1[C@@]3(F)C2  14.3